Computed activation energies (gas phase, no zero-point energy; closed-shell steps only; from a machine-learned potential)

**NC(=O)C(Br)CO**

| product | barrier (eV) |
|---|---|
| C=O.N/C(O)=C\Br | 1.94 ± 0.02 |
| N=C(O)C(Br)CO | 2.11 ± 0.02 |
| C=O.N/C(O)=C/Br | 2.20 ± 0.02 |
| N[C@@]1(O)OC[C@H]1Br | 2.22 ± 0.02 |
| Br.NC(=O)CC=O | 2.31 ± 0.02 |
| N.O=C1OCC1Br | 2.39 ± 0.02 |
| Br.NC(=O)/C=C\O | 2.51 ± 0.02 |
| N/C(O)=C(\Br)CO | 2.77 ± 0.02 |
| N=C=O.OCCBr | 3.91 ± 0.02 |

---

**CS(=O)CC(Br)C=O**

| product | barrier (eV) |
|---|---|
| [CH2-][S+]1CC(Br)C(O)O1 | 1.73 ± 0.02 |
| C[S+]1[CH-]C(Br)C(O)O1 | 2.00 ± 0.03 |
| C[S+](O)[CH-]C(Br)C=O | 2.08 ± 0.02 |
| C[S+]1C=CC(O)O1.[Br-] | 2.17 ± 0.03 |
| [CH2-][S+](O)CC(Br)C=O | 2.19 ± 0.02 |
| CS(=O)C/C(Br)=C\O | 3.04 ± 0.03 |

---

**CC#CC(C)Br**

| product | barrier (eV) |
|---|---|
| CC=C=C(C)Br | 2.07 ± 0.09 |
| Br.C=CC#CC | 2.18 ± 0.02 |
| CC#CCCBr | 3.08 ± 0.02 |
| CC(Br)C1=CC1 | 3.28 ± 0.02 |
| C=C=C=C(C)Br.[H][H] | 3.79 ± 0.02 |

---

**FCC(Br)CC(F)F**

| product | barrier (eV) |
|---|---|
| FC(F)CC(F)CBr | 2.57 ± 0.02 |
| Br.FC/C=C/C(F)F | 2.63 ± 0.02 |
| Br.FC/C=C\C(F)F | 2.65 ± 0.02 |
| Br.F/C=C\CC(F)F | 2.70 ± 0.02 |
| Br.F/C=C/CC(F)F | 2.80 ± 0.02 |
| C=C(Br)CC(F)F.F | 2.91 ± 0.02 |
| F.F/C=C/C(Br)CF | 2.95 ± 0.02 |
| F.F/C=C\C(Br)CF | 3.06 ± 0.02 |
| CF.FC(F)/C=C/Br | 4.08 ± 0.09 |
| FC(F)CCC(F)Br | 4.35 ± 0.02 |

---

**CCCC(Br)CCO**

| product | barrier (eV) |
|---|---|
| Br.CCC/C=C/CO | 2.11 ± 0.02 |
| Br.CC/C=C/CCO | 2.22 ± 0.02 |
| Br.CCC/C=C\CO | 2.41 ± 0.02 |
| Br.CC/C=C\CCO | 2.47 ± 0.03 |
| CCC(CBr)CCO | 3.01 ± 0.03 |
| C=CC(Br)CCC.O | 3.03 ± 0.02 |
| CCCC(CO)CBr | 3.31 ± 0.03 |
| C=C(Br)CCC.CO | 3.91 ± 0.09 |
| C=O.CCCC(C)Br | 4.13 ± 0.02 |

---

**SC(Br)CC1CC1**

| product | barrier (eV) |
|---|---|
| Br.S=CCC1CC1 | 1.58 ± 0.02 |
| Br.S/C=C/C1CC1 | 1.88 ± 0.02 |
| Br/C=C/C1CC1.S | 3.21 ± 0.09 |
| CC1CC1.S=CBr | 3.60 ± 0.02 |